[1,3] hydrogen shift: 10 computed examples (electronic energies, gas phase; closed-shell steps only)

(barrier, reaction energy; kcal/mol)
C#CC(CC)NC(S)=C=C | C#CC(CC)/N=C(\S)C=C | 46.3 ± 0.7 | -22.1 ± 0.7
PC1=CCCC2(CN=C2Br)S1 | P=C1CCCC2(CN=C2Br)S1 | 65.8 ± 0.8 | 0.5 ± 0.8
C/C(=C\O[SiH3])NCO | C/C(CO[SiH3])=N\CO | 61.2 ± 0.6 | -0.9 ± 0.6
C=CC(COC)OC(C)=O | C=CC(COC)OC(=C)O | 74.1 ± 0.4 | 29.3 ± 0.4
CS[C@H]1S[C@@H](F)[C@H]1C(N)=O | CS[C@H]1S[C@@H](F)[C@H]1C(=N)O | 51.1 ± 0.7 | 12.3 ± 0.7
C=C(/C=C\[N+](=O)[O-])SC | C=C(C=C=[N+]([O-])O)SC | 62.8 ± 0.6 | 32.7 ± 0.6
C=CC(OC(=O)CC(F)F)SC | C=CC(O/C(O)=C\C(F)F)SC | 72.6 ± 0.8 | 26.0 ± 0.8
C=C(N)CCC=O | CC(=N)CCC=O | 66.4 ± 0.5 | -3.5 ± 0.5
C=CC(OC(C)=O)[Si](C)(C)C | C=CC(OC(=C)O)[Si](C)(C)C | 73.7 ± 0.8 | 27.8 ± 0.8
C=C/C=C/F | CC=C=CF | 86.4 ± 0.3 | 16.8 ± 0.4